[1,3] shift of a group, calculated (gas phase, electronic energies; closed-shell steps only; machine-learned potential)

barrier, reaction energy in kcal/mol
- COC1OC=C(F)S1 → CO[C@@H]1O[C@H]1C(F)=S: 50.8 ± 0.6, 9.6 ± 0.6
- C=NC1(OC)COC1 → COC1=NCCOC1: 46.5 ± 2.1, -36.0 ± 0.6
- N=C1C=CN(O)C1 → N=C1CN=CC1O: 46.9 ± 2.1, -30.4 ± 0.5
- CC(=O)N1CS1 → CC1=NCSO1: 39.5 ± 2.0, -8.6 ± 0.4
- CC(C)(O)C(=S)Br → CC(C)=C(Br)SO: 69.5 ± 0.5, 15.5 ± 0.5
- CN=C=[S+]C(C)(C)C → C/N=C(\C)[S+]=C(C)C: 75.9 ± 0.6, 11.5 ± 0.6